c1coc(C2CC2)c1 with 6 partners: lowest calculated barriers found (electronic energies, gas phase; relative to separate molecules; from a machine-learned potential, ±3 kJ/mol)

| partner | products | barrier (kJ/mol) | reaction energy (kJ/mol) |
|---|---|---|---|
| dimethylborane | CB(C)C1C=C(C2CC2)OC1 | 55 | -65 |
| nitrone | CN(O)Cc1ccoc1C1CC1 | 125 | -92 |
| furan | C1=C[C@@H]2[C@@H]3C=C[C@@H](O3)[C@]2(C2CC2)O1 | 134 | 12 |
| hydroxyborane | OB[C@@H]1C=C[C@@H](C2CC2)O1 | 135 | -49 |
| formonitrile oxide | O/N=C\[C@@H]1C[C@H]1c1ccco1 | 167 | -150 |
| phosphine | P[C@@H]1C=C[C@@H](C2CC2)O1 | 183 | -4 |